Computed barriers for different R in [R]CN=[N+]=[N-] (loss of nitrogen) (gas phase, electronic energies; lowest routes found)

R = 4-aminophenyl: [N-]=[N+]=NCc1ccc(N)cc1 → N#N.N=Cc1ccc(N)cc1

barrier, kcal/mol
[N-]=[N+]=NCF → N#N.N=CF: 34.4 ± 0.4
[N-]=[N+]=NCBr → N#N.N=CBr: 34.7 ± 2.0
[N-]=[N+]=NCCl → N#N.N=CCl: 35.5 ± 2.0
[N-]=[N+]=NCO → N#N.N=CO: 35.5 ± 0.4
[N-]=[N+]=NCOC(F)(F)F → N#N.N=COC(F)(F)F: 35.7 ± 2.1
CC(=O)OCN=[N+]=[N-] → CC(=O)OC=N.N#N: 37.0 ± 2.1
[N-]=[N+]=NC[N+](=O)[O-] → N#N.N=C[N+](=O)[O-]: 37.6 ± 2.1
COCN=[N+]=[N-] → COC=N.N#N: 37.8 ± 0.4
CN(C)CN=[N+]=[N-] → CN(C)C=N.N#N: 37.9 ± 0.5
[N-]=[N+]=NCOc1ccccc1 → N#N.N=COc1ccccc1: 38.1 ± 2.1
[N-]=[N+]=NCS → N#N.N=CS: 38.3 ± 2.0
[N-]=[N+]=NCN → N#N.N=CN: 38.6 ± 0.4
[N-]=[N+]=NCCO → N#N.N=CCO: 39.0 ± 2.1
[N-]=[N+]=NCC(N)=O → N#N.N=CC(N)=O: 39.1 ± 2.1
CS(=O)(=O)CN=[N+]=[N-] → CS(=O)(=O)C=N.N#N: 39.3 ± 2.1
CS(=O)CN=[N+]=[N-] → CS(=O)C=N.N#N: 39.4 ± 2.1
N#Cc1ccc(CN=[N+]=[N-])cc1 → N#Cc1ccc(C=N)cc1.N#N: 39.5 ± 2.2
[N-]=[N+]=NCc1ccc([N+](=O)[O-])cc1 → N#N.N=Cc1ccc([N+](=O)[O-])cc1: 39.5 ± 2.2
[N-]=[N+]=NCc1ccncc1 → N#N.N=Cc1ccncc1: 39.6 ± 2.1
[N-]=[N+]=NCc1ccc(C(F)(F)F)cc1 → N#N.N=Cc1ccc(C(F)(F)F)cc1: 39.7 ± 2.2
[N-]=[N+]=NCc1cccs1 → N#N.N=Cc1cccs1: 39.8 ± 2.1
[N-]=[N+]=NCc1ccc(F)cc1 → N#N.N=Cc1ccc(F)cc1: 39.9 ± 2.1
[N-]=[N+]=NCc1ccc(Cl)cc1 → N#N.N=Cc1ccc(Cl)cc1: 40.0 ± 2.1
[N-]=[N+]=NCc1ccccc1 → N#N.N=Cc1ccccc1: 40.1 ± 2.1
Cc1ccc(CN=[N+]=[N-])cc1 → Cc1ccc(C=N)cc1.N#N: 40.2 ± 2.1
[N-]=[N+]=NCc1ccc(N)cc1 → N#N.N=Cc1ccc(N)cc1: 40.3 ± 2.1
COc1ccc(CN=[N+]=[N-])cc1 → COc1ccc(C=N)cc1.N#N: 40.4 ± 2.2
N#CCN=[N+]=[N-] → N#CC=N.N#N: 40.7 ± 2.1
C#CCCN=[N+]=[N-] → C#CCC=N.N#N: 40.9 ± 2.1
[N-]=[N+]=NCC(F)(F)F → N#N.N=CC(F)(F)F: 40.9 ± 2.1
[N-]=[N+]=NCC(F)F → N#N.N=CC(F)F: 41.0 ± 2.1
[N-]=[N+]=NCCc1ccccc1 → N#N.N=CCc1ccccc1: 41.1 ± 2.1
[N-]=[N+]=NCCCl → N#N.N=CCCl: 41.1 ± 2.1
[N-]=[N+]=NCCC(=O)O → N#N.N=CCC(=O)O: 41.2 ± 2.1
[N-]=[N+]=NCc1ccco1 → N#N.N=Cc1ccco1: 41.5 ± 2.1
CCCN=[N+]=[N-] → CCC=N.N#N: 41.5 ± 2.0
CC(C)CN=[N+]=[N-] → CC(C)C=N.N#N: 41.6 ± 2.1
C#CCN=[N+]=[N-] → C#CC=N.N#N: 41.6 ± 2.0
CCN=[N+]=[N-] → CC=N.N#N: 41.6 ± 2.0
[N-]=[N+]=NCCF → N#N.N=CCF: 41.8 ± 2.0
C=CCCN=[N+]=[N-] → C=CCC=N.N#N: 41.8 ± 2.1
[N-]=[N+]=NCC1CCC1 → N#N.N=CC1CCC1: 41.9 ± 2.1
CC#CCN=[N+]=[N-] → CC#CC=N.N#N: 41.9 ± 2.1
CSCN=[N+]=[N-] → CSC=N.N#N: 42.0 ± 2.0
COC(=O)CN=[N+]=[N-] → COC(=O)C=N.N#N: 42.2 ± 2.1
COCCN=[N+]=[N-] → COCC=N.N#N: 42.4 ± 2.1
[N-]=[N+]=NCCN → N#N.N=CCN: 42.4 ± 2.0
[N-]=[N+]=NCC=O → N#N.N=CC=O: 42.6 ± 2.0
CC(=O)CN=[N+]=[N-] → CC(=O)C=N.N#N: 42.7 ± 2.1
CN=[N+]=[N-] → C=N.N#N: 42.9 ± 2.0
[N-]=[N+]=NCC1CC1 → N#N.N=CC1CC1: 43.1 ± 2.1
[N-]=[N+]=NCC1CO1 → N#N.N=CC1CO1: 43.1 ± 2.1
[N-]=[N+]=NCC(=O)O → N#N.N=CC(=O)O: 43.2 ± 2.1
[N-]=[N+]=NCCCO → N#N.N=CCCO: 43.6 ± 2.1